Calculated reactions, lowest barriers found (electronic energies, gas phase; reactants and products apart)

C=CC(=C)C.COc1ccc(C=N)cc1

| product | barrier (kcal/mol) | reaction energy (kcal/mol) |
|---|---|---|
| C=C=C(C)CC(N)c1ccc(OC)cc1 | 41.7 ± 1.1 | -0.7 ± 1.1 |

C=CC(=C)C.N=CCO

| product | barrier (kcal/mol) | reaction energy (kcal/mol) |
|---|---|---|
| CC1=CCNC(CO)C1 | 26.7 ± 0.6 | -32.6 ± 0.6 |
| C=CC(C)(C)N/C=C/O | 42.3 ± 0.6 | -9.5 ± 0.6 |
| C=CC(C)(C)OCC=N | 51.1 ± 0.6 | -11.5 ± 0.6 |

CS.CS(=O)C=N

| product | barrier (kcal/mol) | reaction energy (kcal/mol) |
|---|---|---|
| CSN[CH-][S+](C)O | 37.8 ± 0.5 | 19.9 ± 0.5 |
| CSC.N=CSO | 60.5 ± 0.5 | -9.7 ± 0.5 |

CS.N#CCC=N

| product | barrier (kcal/mol) | reaction energy (kcal/mol) |
|---|---|---|
| CSC(N)CC#N | 31.0 ± 0.5 | -20.6 ± 0.5 |
| CSC(=N)CC=N | 51.0 ± 0.5 | -11.2 ± 0.5 |
| CSNCCC#N | 72.4 ± 0.5 | -10.3 ± 0.5 |